Calculated reactions (gas phase, electronic energies; from a machine-learned potential)

**CCOC1CC1=C(C)C**
1. C=C(C)C(=C)COCC; barrier 53.4 ± 2.0 kcal/mol
2. C=C(C)/C(C)=C\OCC; barrier 53.8 ± 0.4 kcal/mol
3. CC(C)C1=CC1.CC=O; barrier 59.0 ± 0.4 kcal/mol
4. CC(C)=C1C=C1.CCO; barrier 71.2 ± 0.4 kcal/mol
5. CCOC(C)=C=C(C)C; barrier 72.2 ± 2.1 kcal/mol